Computed activation energies (electronic energies, gas phase; closed-shell steps only; machine-learned potential)

Start: CC(CC=O)c1ccc(Cl)cc1

| product | barrier (kJ/mol) |
|---|---|
| C[C@@H]1[C@@H](C=O)[C@@]12C=CC(Cl)=CC2 | 319 ± 9 |
| C[C@@H]1[C@@H](C=O)[C@]12C=C[C@H](Cl)C=C2 | 347 ± 4 |
| C[C@@H]1C[C@H]2O[C@@H]3C=C(Cl)[C@H]2C=C13 | 351 ± 4 |
| C[C@@H]1C[C@@H]2O[C@H]3C=C(Cl)[C@@H]2C=C13 | 351 ± 4 |

Start: CC(=O)C(CC=O)Cc1ccc(N)cc1

| product | barrier (kJ/mol) |
|---|---|
| CC(=O)[C@@H]1CC(=O)[C@H]2C=C(CC=C2N)C1 | 350 ± 4 |

Start: O=CCC(CCO)OC(F)(F)F

| product | barrier (kJ/mol) |
|---|---|
| O=C/C=C\CCO.OC(F)(F)F | 245 ± 4 |
| O=C(F)F.O=CCC(F)CCO | 253 ± 4 |
| C=CC(CC=O)OC(F)(F)F.O | 292 ± 4 |
| CC(CCOC=O)OC(F)(F)F | 321 ± 4 |
| C=O.CC(CC=O)OC(F)(F)F | 407 ± 4 |

Start: CC(CC=O)Oc1ccccc1

| product | barrier (kJ/mol) |
|---|---|
| C/C=C/C=O.O=C1C=CC=CC1 | 227 ± 2 |
| C/C=C/C=O.Oc1ccccc1 | 253 ± 2 |

Start: COCC(CC=O)CCC(C)=O

| product | barrier (kJ/mol) |
|---|---|
| COC[C@@H]1CC=C(C)O[C@@H](O)C1 | 160 ± 2 |
| C=O.CC(=O)CCC(C)CC=O | 383 ± 2 |
| C=C=O.CCC(CC=O)COC | 383 ± 2 |
| C.CC(=O)CCC(C=O)CC=O | 391 ± 9 |

Start: CC(C=O)CC=O

| product | barrier (kJ/mol) |
|---|---|
| C[C@@H]1C=CO[C@H]1O | 186 ± 2 |
| CC1=COC(O)C1 | 189 ± 2 |
| CC1CCOC1=O | 250 ± 1 |
| CC(C=O)/C=C/O | 295 ± 1 |
| C=C(C)C=O.C=O | 304 ± 1 |
| C/C(=C/O)CC=O | 307 ± 1 |
| C/C=C/C=O.C=O | 326 ± 1 |

Start: CSCC(CC=O)c1ccc(Cl)cc1

| product | barrier (kJ/mol) |
|---|---|
| CSCC(/C=C/O)c1ccc(Cl)cc1 | 302 ± 4 |

Start: O=CCC(CCO)c1ccco1

| product | barrier (kJ/mol) |
|---|---|
| C=COC1C=CO/C1=C\CCO | 238 ± 2 |
| O=CC[C@@H]1CCO[C@@]12CC=CO2 | 256 ± 2 |
| C=C(CCO)c1ccco1.C=O | 284 ± 2 |
| C=CO.O=CC/C=C1\CC=CO1 | 300 ± 2 |
| O=CC[C@@H]1CCO[C@H]2C=CO[C@H]12 | 307 ± 2 |
| C=CC(CC=O)c1ccco1.O | 313 ± 2 |
| C=O.CC(CC=O)c1ccco1 | 396 ± 2 |
| C=O.c1coc(C2CCOC2)c1 | 450 ± 9 |

Start: CC(CC=O)[N+](=O)[O-]

| product | barrier (kJ/mol) |
|---|---|
| C/C=C/C=O.O=NO | 182 ± 2 |
| C/C=C\C=O.O=NO | 191 ± 2 |
| CC1CC(=O)ON1O | 216 ± 2 |
| C=CCC=O.O=NO | 216 ± 2 |
| CC(CC=O)ON=O | 264 ± 3 |
| C/C(CC=O)=[N+](/[O-])O | 289 ± 2 |
| C/C(CC=O)=[N+](\[O-])O | 296 ± 2 |

Start: C#CCC(CC=O)CC(=O)O

| product | barrier (kJ/mol) |
|---|---|
| C=C=C.O=CC/C=C/C(=O)O | 241 ± 2 |
| C#CCC(/C=C/O)CC(=O)O | 296 ± 2 |
| C#CCC(=C)CC(=O)O.C=O | 315 ± 2 |